Computed reactions and their energies (electronic energies, gas phase; relative to separate molecules; products apart, ions in contact; closed-shell steps only)

reactant: C[C@@H](O)[C@H]1OCC[NH:1]C1=[C:2]=N
product: C[C@@H](O)[C@H]1OCC[N:1]=C1[CH:2]=N
bonds: broken N1–H3; formed C2–H3
reaction energy: -79 ± 3 kJ/mol

reactant: C[C@@H](O)[C@@H:1]1C(=C=[NH:3])NCC[O:2]1
product: CC(O)/[CH:1]=C(\C#[N:3])NCC[OH:2]
bonds: broken C1–O2, N3–H4; formed O2–H4
reaction energy: -78 ± 3 kJ/mol

reactant: N=C=C1NCCO[C@@H]1[C@@H:2]([CH3:1])[OH:3]
product: N=C=C1NCCOC1[CH:2]=[CH2:1].[OH2:3]
bonds: broken C1–H4, C2–O3; formed O3–H4
reaction energy: +68 ± 3 kJ/mol

reactant: C[C@@H](O)[C@H]1O[CH2:1]C[NH:2]C1=C=N
product: C[C@@H](O)[C@H]1O[CH-:1]C[NH2+:2]C1=C=N
bonds: broken C1–H3; formed N2–H3
reaction energy: +310 ± 3 kJ/mol

reactant: C=C1C=C(O)[BH:5]1.C[C:1]1(O)[CH2:2][NH:3][S:4]1
product: C=C1C=C(O)[BH-:5]1/[S+:4]=[C:1](\C)O.[CH2:2]=[NH:3]
bonds: broken C1–C2, N3–S4; formed S4–B5
reaction energy: -69 ± 4 kJ/mol

reactant: O/C([CH3:1])=[C:2]1\NO1.OC(O)[C:3](P)=[S:4]
product: OC(=[CH2:1])[C@@:2]1([C@@:3](P)(C(O)O)[SH:4])NO1
bonds: broken C1–H5; formed C2–C3, H5–S4
reaction energy: -147 ± 4 kJ/mol

reactant: C=NO/C(=C/C(C)=[O:1])[CH2:2]N
product: C=NOC(/C=C(/C)[OH:1])=[CH:2]\N
bonds: broken C2–H3; formed O1–H3
reaction energy: +26 ± 3 kJ/mol

reactant: C=NO/C(=C/[C:1](C)=[O:2])C[NH2:3]
product: C=NOC1=C[C:1](C)([OH:2])[NH:3]C1
bonds: broken N3–H4; formed C1–N3, O2–H4
reaction energy: 0 ± 3 kJ/mol

reactant: C=NO/[C:1](=C/C(C)=[O:2])[CH2:3][NH2:4]
product: C=NO[CH:1](/C=C(/C)[OH:2])[CH:3]=[NH:4]
bonds: broken C3–H5, N4–H6; formed C1–H5, O2–H6
reaction energy: +34 ± 3 kJ/mol

reactant: C=NO/C(=C/C([CH3:1])=[O:2])CN
product: C=NO/C(=C/C(=[CH2:1])[OH:2])CN
bonds: broken C1–H3; formed O2–H3
reaction energy: +64 ± 3 kJ/mol

reactant: CC(CC#[NH+:1])=[O:2]
product: CC(CC#[N:1])=[OH+:2]
bonds: broken N1–H3; formed O2–H3
reaction energy: +14 ± 2 kJ/mol

reactant: CC([CH2:1]C#[NH+])=[O:2]
product: CC([CH:1]=C=N)=[OH+:2]
bonds: broken C1–H3; formed O2–H3
reaction energy: -34 ± 2 kJ/mol

reactant: [NH+]#[C:2][CH2:1][C:3](=O)[CH3:4]
product: [NH+]#[C-:2].[O+]#[C:3][CH2:1][CH3:4]
bonds: broken C1–C2, C3–C4; formed C1–C4
reaction energy: +68 ± 2 kJ/mol

reactant: [NH+]#CCC([CH3:1])=[O:2]
product: [NH+]#CCC(=[CH2:1])[OH:2]
bonds: broken C1–H3; formed O2–H3
reaction energy: +36 ± 2 kJ/mol

reactant: O=C(C[C:1]#[NH+:2])[CH3:3]
product: O=C1C[C:1](=[NH2+:2])[CH2:3]1
bonds: broken C3–H4; formed C1–C3, N2–H4
reaction energy: -10 ± 2 kJ/mol

reactant: C[C:2]#C/C=C\[PH2:1]
product: C[CH:2]=C=CC=[PH:1]
bonds: broken P1–H3; formed C2–H3
reaction energy: -3 ± 2 kJ/mol

reactant: P/C=C\[C:1]#[C:2][CH3:3]
product: P/C=C\[C:1]1=[CH:2][CH2:3]1
bonds: broken C3–H4; formed C1–C3, C2–H4
reaction energy: +93 ± 2 kJ/mol

reactant: C1[CH:2](N[NH2:1])[CH2:3]1
product: C([CH-:2][NH+]=[NH:1])[CH3:3]
bonds: broken N1–H4, C2–C3; formed C3–H4
reaction energy: +5 ± 1 kJ/mol

reactant: C1[C@@H]2C[C@]12C([OH:1])=[S:2]
product: C1[C@@H]2C[C@]12C(=[O:1])[SH:2]
bonds: broken O1–H3; formed S2–H3
reaction energy: -5 ± 2 kJ/mol

reactant: OC(=S)[C@@:1]12[CH2:2][C@@H:3]1[CH2:4]2
product: OC(=S)[C:1]([CH:3]=[CH2:2])=[CH2:4]
bonds: broken C1–C2, C3–C4
reaction energy: -80 ± 2 kJ/mol

reactant: OC(=[S:1])[C@@:2]12C[C@@H:3]1[CH2:4]2
product: O/C([SH:1])=[C:2]1\C[CH:3]=[CH:4]1
bonds: broken C2–C3, C4–H5; formed S1–H5
reaction energy: +24 ± 2 kJ/mol